Computed reactions and their energies (gas phase, electronic energies; reactants and products apart; closed-shell steps only)

reactant: BrC1=CSNCC1
product: C=C(Br)C=S.C=N
reaction energy: +33.3 ± 0.5 kcal/mol

reactant: BrC1=CSNCC1
product: N=CCC(Br)C=S
reaction energy: +5.9 ± 0.5 kcal/mol

reactant: BrC1=CSNCC1
product: Br/C=C1\CCNS1
reaction energy: +2.9 ± 0.5 kcal/mol

reactant: BrC1=CSNCC1
product: C=C/C(Br)=C\SN
reaction energy: +13.5 ± 0.5 kcal/mol

reactant: BrC1=CSNCC1
product: BrCC1=CSNC1
reaction energy: +2.4 ± 0.5 kcal/mol

reactant: BrC1=CSNCC1
product: Br.C1#CSNCC1
reaction energy: +71.0 ± 0.5 kcal/mol

reactant: BrC1=CSNCC1
product: C=C(Br)[CH-]/[S+]=N\C
reaction energy: +40.3 ± 0.5 kcal/mol

reactant: CCC1=[NH+]/C(=C(/N)[S-])SC1=O
product: CCc1[nH+]c(C(=N)S)sc1[O-]
reaction energy: +19.3 ± 0.8 kcal/mol

reactant: CCC1=[NH+]/C(=C(/N)[S-])SC1=O
product: CCC1=NC(C(=N)S)SC1=O
reaction energy: +10.1 ± 0.8 kcal/mol

reactant: CCC1=[NH+]/C(=C(/N)[S-])SC1=O
product: CCC(=C=O)N=C=S.NC=S
reaction energy: +44.2 ± 0.9 kcal/mol

reactant: CC(N)CN1BC1
product: BC/N=C/C(C)N
reaction energy: +12.5 ± 0.5 kcal/mol

reactant: CC(N)CN1BC1
product: CN1BCC(N)C1
reaction energy: -41.1 ± 0.5 kcal/mol

reactant: CC(N)CN1BC1
product: CC(N)C[N+]1=C[BH2-]1
reaction energy: +14.6 ± 0.5 kcal/mol

reactant: CC(N)CN1BC1
product: C=CCN1BC1.N
reaction energy: +18.6 ± 0.5 kcal/mol

reactant: OC#CCO.S=C1CN2C=C(O1)O2
product: OC=C=C(O)SC1CN2C=C(O1)O2
reaction energy: -28.2 ± 0.9 kcal/mol

reactant: OC#CCO.S=C1CN2C=C(O1)O2
product: OC/C=C(\O)SC1=CN2C=C(O1)O2
reaction energy: -28.8 ± 0.9 kcal/mol

reactant: N=C=C1NSC(=S)C1=O
product: N#Cc1[nH]sc(=S)c1O
reaction energy: -32.4 ± 0.6 kcal/mol

reactant: N=C=C1NSC(=S)C1=O
product: N=CC1=NSC(=S)C1=O
reaction energy: -16.3 ± 0.7 kcal/mol

reactant: N=C=C1NSC(=S)C1=O
product: N=C=C1C(=O)C2(S)SN12
reaction energy: +32.7 ± 0.6 kcal/mol

reactant: C[C@]12C[SiH2][C@H](O1)O[C@@]2(S)Cl
product: C[C@@]12C[SiH2][C@@H](OC1=S)O2.Cl
reaction energy: +0.5 ± 0.7 kcal/mol

reactant: C[C@]12C[SiH2][C@H](O1)O[C@@]2(S)Cl
product: C[C@]1(C(=S)Cl)C[SiH2][C@@H](O)O1
reaction energy: +2.5 ± 0.7 kcal/mol

reactant: C[C@]12C[SiH2][C@H](O1)O[C@@]2(S)Cl
product: C[C@]1([C@](O)(S)Cl)C[SiH]=CO1
reaction energy: +30.6 ± 0.7 kcal/mol

reactant: C[C@]12C[SiH2][C@H](O1)O[C@@]2(S)Cl
product: CC1=C[SiH2][C@H](O)O[C@@]1(S)Cl
reaction energy: +6.3 ± 0.7 kcal/mol

reactant: N=CC#CSN.NCOCNN
product: N=CC([C]SN)NCOCNN
reaction energy: +6.4 ± 0.8 kcal/mol

reactant: CSC(=O)CS.ClC1CC#[N+][N-]1
product: CSC(=O)CS[C@@H]1C[C@@H](Cl)N=N1
reaction energy: -90.7 ± 2.2 kcal/mol